Calculated reactions and barriers (gas phase, no zero-point energy; products apart; from a machine-learned potential)

reactant: CO[N:3](C1CC1)[C:2](=O)[OH:1]
product: CO[NH:3]C1CC1.O=[C:2]=[O:1]
bonds: broken O1–H4, C2–N3; formed N3–H4
barrier: 164 ± 3 kJ/mol
reaction energy: -10 ± 3 kJ/mol

reactant: OC(=[O:1])[N:2](C1CC1)[O:3][CH3:4]
product: OC([OH:1])=[N:2]C1CC1.[O:3]=[CH2:4]
bonds: broken N2–O3, C4–H5; formed O1–H5
barrier: 204 ± 3 kJ/mol
reaction energy: -36 ± 3 kJ/mol

---

reactant: C[SiH2][C:2](=[NH2+])C1(C)S[BH2-:1]1
product: C[SiH2][C@@H:2](N)[C@@]1(C)S[BH:1]1
bonds: broken B1–H3; formed C2–H3
barrier: 103 ± 2 kJ/mol
reaction energy: 6 ± 2 kJ/mol

reactant: C[SiH2][C:3](=[NH2+])[C:2]1(C)S[BH2-:1]1
product: C[SiH2][C@@:3]1(N)[BH:1]S[C@H:2]1C
bonds: broken B1–C2, B1–H4; formed B1–C3, C2–H4
barrier: 152 ± 2 kJ/mol
reaction energy: -35 ± 2 kJ/mol

reactant: C[SiH2]C(=[NH2+])[C:3]1(C)[BH2-:1][S:2]1
product: C[SiH2]/C(N)=[C:3](/C)[BH:1][SH:2]
bonds: broken B1–H4, S2–C3; formed S2–H4
barrier: 237 ± 9 kJ/mol
reaction energy: -88 ± 2 kJ/mol

reactant: C[SiH2]C([C:1]1([CH3:2])[BH2-]S1)=[NH2+:3]
product: C[SiH2]C([C:1]1=[S+][BH2-]1)=[NH:3].[CH4:2]
bonds: broken C1–C2, N3–H4; formed C2–H4
barrier: 307 ± 2 kJ/mol
reaction energy: 157 ± 2 kJ/mol

---

reactant: OC(=[O:1])[NH:2][O:3]c1cccc[cH:4]1
product: OC([O:1][CH:4]1C=CC=CC1=[O:3])=[NH:2]
bonds: broken N2–O3; formed O1–C4
barrier: 162 ± 3 kJ/mol
reaction energy: 9 ± 3 kJ/mol

reactant: O=[C:2]([OH:1])[NH:3]Oc1ccccc1
product: O=[C:2]=[O:1].c1ccc(O[NH2:3])cc1
bonds: broken O1–H4, C2–N3; formed N3–H4
barrier: 185 ± 3 kJ/mol
reaction energy: -13 ± 3 kJ/mol

reactant: OC(=[O:1])[NH:2]Oc1ccccc1
product: OC([OH:1])=[N:2]Oc1ccccc1
bonds: broken N2–H3; formed O1–H3
barrier: 208 ± 3 kJ/mol
reaction energy: 37 ± 3 kJ/mol

reactant: O=[C:2]([OH:1])[NH:3]Oc1ccccc1
product: O=[C:2]=[N:3]Oc1ccccc1.[OH2:1]
bonds: broken O1–C2, N3–H4; formed O1–H4
barrier: 239 ± 3 kJ/mol
reaction energy: 127 ± 3 kJ/mol

reactant: OC(=[O:1])[NH:2]O[c:3]1cccc[cH:4]1
product: OC1=[N:2]O[C@H:3]2C=CC=C[C@@H:4]2[O:1]1
bonds: broken N2–H5; formed O1–C4, C3–H5
barrier: 372 ± 3 kJ/mol
reaction energy: 169 ± 3 kJ/mol

---

reactant: CC(C)[N:3](N)[C:2](=O)[OH:1]
product: CC(C)[NH:3]N.O=[C:2]=[O:1]
bonds: broken O1–H4, C2–N3; formed N3–H4
barrier: 166 ± 2 kJ/mol
reaction energy: 19 ± 2 kJ/mol

reactant: C[CH:3]([N:2](N)C(O)=[O:1])[CH3:4]
product: C[CH:3]=[CH2:4].N[N:2]=C(O)[OH:1]
bonds: broken N2–C3, C4–H5; formed O1–H5
barrier: 256 ± 2 kJ/mol
reaction energy: 151 ± 2 kJ/mol

reactant: CC(C)N([C:2](=O)[OH:1])[NH2:3]
product: CC(C)N1[C:2](=O)[NH:3]1.[OH2:1]
bonds: broken O1–C2, N3–H4; formed O1–H4, C2–N3
barrier: 306 ± 2 kJ/mol
reaction energy: 196 ± 2 kJ/mol

reactant: CC(C)N([C:1](O)=[O:2])[NH2:3]
product: CC(C)N1[C:1](O)([OH:2])[NH:3]1
bonds: broken N3–H4; formed C1–N3, O2–H4
barrier: 317 ± 2 kJ/mol
reaction energy: 152 ± 2 kJ/mol

reactant: C[CH:3](C)[N:1](C(=O)O)[NH2:2]
product: C[C:3](C)=[N:1]C(=O)O.[NH3:2]
bonds: broken N1–N2, C3–H4; formed N2–H4
barrier: 347 ± 2 kJ/mol
reaction energy: -25 ± 2 kJ/mol

reactant: CC(N(N)[C:1](O)=[O:2])[CH3:3]
product: CC1N(N)[C:1](O)([OH:2])[CH2:3]1
bonds: broken C3–H4; formed C1–C3, O2–H4
barrier: 398 ± 2 kJ/mol
reaction energy: 120 ± 2 kJ/mol